Dissociation, calculated (gas phase, electronic energies; products apart, ions in contact; closed-shell steps only)

(barrier, reaction energy; kcal/mol)
CC(N)(Cl)/C=C/S → CC(=[NH2+])/C=C/S.[Cl-]: 18.4 ± 0.5, 2.1 ± 0.5
C[N+](C)=CC(=N)[O-] → N=C=O.[CH]N(C)C: 25.1 ± 0.5, 22.8 ± 0.5
CC(C)(C)C(N)NCCl → C=[NH+]C(N)C(C)(C)C.[Cl-]: 25.3 ± 0.7, 10.7 ± 0.6
CNC1=C(C)NC(Br)=CC1 → CNC1=C(C)[NH+]=C=CC1.[Br-]: 56.1 ± 0.7, 50.7 ± 0.7
CNN(C)C(C)(Cl)ON → CN/[N+](C)=C(\C)Cl.N[O-]: 60.7 ± 2.1, 56.8 ± 2.1